Calculated reactions, lowest barriers found (gas phase, no zero-point energy; products apart, ions in contact; closed-shell steps only; from a machine-learned potential)

reaction, barrier, reaction energy (kJ/mol)
C=NC(CC)(CO)C(=C)S>>C=N/C(CC)=C(/C)S.C=O  152 ± 3  66 ± 3
C=NC(CC)(CO)C(=C)S>>C=C(S)/C(CC)=N/C.C=O  180 ± 3  52 ± 3
C=NC(CC)(CO)C(=C)S>>C=C=S.CC/C(CO)=N/C  215 ± 3  97 ± 3
C=NC(CC)(CO)C(=C)S>>C=C=S.CC/C(CO)=N\C  217 ± 3  72 ± 3
C=NC(CC)(CO)C(=C)S>>C=NC(CC)(CO)C(C)=S  234 ± 3  -14 ± 3
C=NC(CC)(CO)C(=C)S>>C=N[C@@]1(CC)COC[C@@H]1S  322 ± 3  -28 ± 3
O=C1N(S)CN1Cl>>C=NCl.O=C=NS  171 ± 2  43 ± 2
O=C1N(S)CN1Cl>>O=C1SN1CNCl  208 ± 2  59 ± 2
O=C1N(S)CN1Cl>>C=NC(=O)N=[SH+].[Cl-]  217 ± 9  159 ± 9
O=C1N(S)CN1Cl>>SOC1=NCN1Cl  289 ± 3  131 ± 2
NO[C@@H](O)[C@H](O)CO>>NO.O=CC(O)CO  205 ± 2  58 ± 2
NS[SiH2]OC(O)(C=O)C(=O)F>>NS[SiH](F)OC(O)(C=O)C=O  152 ± 3  -172 ± 3
NS[SiH2]OC(O)(C=O)C(=O)F>>NS[SiH2]O[C@@]1(C(=O)F)O[C@H]1O  189 ± 3  58 ± 3
NS[SiH2]OC(O)(C=O)C(=O)F>>NS[SiH2]O.O=CC(=O)C(=O)F  221 ± 3  69 ± 3
COC/[O+]=C(C)/C=C/C#N>>C/[O+]=C(C)/C=C/C#N.C=O  250 ± 3  21 ± 3
CC12CCCC1=NCCS2>>C=NC1=C(C)CCC1.C=S  234 ± 3  196 ± 3
CC12CCCC1=NCCS2>>C=C1CCC/C1=N/CCS  280 ± 9  81 ± 3
CC12CCCC1=NCCS2>>C=C/N=C1/CCCC1(C)S  335 ± 9  75 ± 3
CC12CCCC1=NCCS2>>CC1=CCC/C1=N/CCS  373 ± 3  61 ± 3